Lowest calculated barriers found (electronic energies, gas phase; products apart; ±3 kJ/mol)

{
  "reactant": "N=CN1CNCCC1P",
  "reactions_kj_mol": [
    {
      "product": "N[C@H]1P[C@@H]2CCNCN12",
      "barrier": 201,
      "reaction_energy": 27
    },
    {
      "product": "C=NCCC(P)/N=C\\N",
      "barrier": 202,
      "reaction_energy": 50
    },
    {
      "product": "C=NCCC(P)/N=C/N",
      "barrier": 212,
      "reaction_energy": 45
    },
    {
      "product": "C=NCCC(P)NC=N",
      "barrier": 250,
      "reaction_energy": 46
    },
    {
      "product": "C#N.PC1CCNCN1",
      "barrier": 270,
      "reaction_energy": 67,
      "type": "loss of hydrogen cyanide"
    },
    {
      "product": "C=NCN(C=N)C(C)P",
      "barrier": 485,
      "reaction_energy": 71
    }
  ]
}